Computed reactant, transition state and product (gas phase, no zero-point energy; machine-learned potential, ±0.7 kcal/mol)

C=C[C@@H](C)C[C@@H]1CCS1 → C=CC(C)/C=C/CCS

23
reactant, positions in Å
C 2.7 0.5 -1.6
C 2.5 0.7 -0.3
C 1.3 0.5 0.5
C 0.8 1.8 1.0
C 0.2 -0.3 -0.3
C -1.0 -0.7 0.4
C -2.0 -1.6 -0.3
C -3.3 -1.0 0.3
S -2.3 0.5 0.7
H 2.0 0.1 -2.2
H 3.7 0.8 -2.1
H 3.3 1.2 0.3
H 1.6 -0.2 1.3
H 0.4 2.4 0.2
H -0.1 1.6 1.7
H 1.5 2.3 1.6
H -0.1 0.3 -1.2
H 0.7 -1.2 -0.7
H -0.7 -1.2 1.4
H -1.9 -2.7 -0.2
H -1.9 -1.4 -1.4
H -4.1 -0.8 -0.4
H -3.6 -1.5 1.2

23
transition state, 55.5 kcal/mol above the reactant
C 2.6 0.9 -1.5
C 2.6 0.7 -0.2
C 1.4 0.1 0.6
C 0.9 1.2 1.5
C 0.3 -0.4 -0.3
C -0.8 -1.0 0.4
C -2.0 -1.5 -0.4
C -3.2 -0.5 -0.3
S -2.7 1.2 -0.6
H 1.8 0.6 -2.2
H 3.5 1.3 -2.0
H 3.4 1.0 0.4
H 1.8 -0.7 1.2
H 0.4 2.0 1.0
H 0.2 0.8 2.2
H 1.7 1.6 2.1
H -0.1 0.4 -0.9
H 0.7 -1.1 -1.0
H -0.8 -1.1 1.5
H -2.4 -2.5 0.0
H -1.7 -1.6 -1.4
H -4.0 -0.8 -0.9
H -3.5 -0.5 0.8

23
product, 1.2 kcal/mol relative to the reactant
C 2.0 1.4 -1.1
C 2.4 0.9 0.0
C 1.6 -0.2 0.8
C 1.2 0.3 2.1
C 0.5 -0.8 -0.1
C -0.8 -0.8 0.3
C -1.9 -1.4 -0.6
C -2.9 -0.3 -0.9
S -2.3 1.0 -2.0
H 1.1 1.1 -1.6
H 2.6 2.2 -1.6
H 3.3 1.2 0.5
H 2.4 -1.0 0.9
H 0.5 1.1 2.0
H 0.8 -0.5 2.7
H 2.1 0.6 2.7
H -1.3 1.4 -1.1
H 0.8 -1.2 -1.0
H -1.1 -0.4 1.2
H -2.4 -2.2 -0.1
H -1.4 -1.8 -1.5
H -3.7 -0.7 -1.5
H -3.3 0.1 -0.1

Changing bonds at start, saddle and product (Å; atoms numbered as listed): C5–H17 1.09, 1.11, 3.03; C6–S9 1.85, 3.09, 3.28; S9–H17 2.97, 2.72, 1.34


CC1=C=C(C=S)OC(C)C1 → C=C(C)C#CC=S.CC=O (retro-[4+2] cycloaddition)

20
reactant, positions in Å
C 0.1 -2.4 -0.5
C -0.4 -1.0 -0.5
C -0.3 -0.1 -1.4
C -0.3 1.2 -1.1
C -0.8 2.2 -2.1
S -0.8 3.8 -1.8
O 0.2 1.7 0.0
C 0.0 0.7 1.1
C 1.4 0.3 1.5
C -0.9 -0.4 0.8
H 0.8 -2.6 0.3
H -0.7 -3.2 -0.4
H 0.6 -2.6 -1.5
H -1.2 1.8 -3.0
H -0.4 1.3 1.9
H 2.1 1.1 1.7
H 1.4 -0.3 2.4
H 1.9 -0.3 0.7
H -1.9 -0.1 0.7
H -0.9 -1.2 1.7

20
transition state, 40.0 kcal/mol above the reactant
C 0.3 -2.3 -0.3
C -0.7 -1.1 -0.2
C -0.9 -0.3 -1.3
C -0.7 1.0 -1.4
C -0.9 2.1 -2.3
S -0.4 3.6 -2.1
O -0.0 1.7 0.1
C 0.2 1.0 1.1
C 1.5 0.3 1.3
C -1.2 -0.7 1.0
H 0.6 -2.6 0.7
H -0.2 -3.1 -0.8
H 1.1 -2.0 -0.9
H -1.3 1.8 -3.2
H -0.4 1.2 2.0
H 2.2 1.1 1.6
H 1.5 -0.4 2.1
H 1.9 -0.1 0.4
H -2.0 -0.0 1.0
H -1.0 -1.3 1.9

20
product, 3.3 kcal/mol relative to the reactant
C -0.3 -2.6 0.3
C -1.0 -1.2 0.6
C -1.1 -0.3 -0.4
C -1.1 0.5 -1.3
C -1.2 1.5 -2.4
S -2.1 2.8 -2.4
O 1.1 2.9 -0.3
C 1.2 1.9 0.5
C 2.2 0.8 0.2
C -1.5 -0.9 1.8
H -0.4 -3.2 1.2
H -0.8 -3.0 -0.5
H 0.7 -2.4 0.1
H -0.5 1.3 -3.2
H 0.6 1.9 1.4
H 3.0 0.9 1.0
H 1.8 -0.1 0.4
H 2.7 0.9 -0.8
H -2.0 0.0 2.0
H -1.5 -1.6 2.6

Bond lengths, start to saddle to product (Å; atoms in order): C4–O7 1.35, 1.80, 3.42; C8–C10 1.54, 2.14, 4.23


C[SiH2]OC(C)CO → C[C@H]1CO[Si@@H](C)O1.[H][H] (loss of hydrogen)

19
reactant, positions in Å
C 0.3 -3.1 0.2
Si -0.7 -1.5 0.1
O 0.4 -0.3 0.1
C 0.2 1.1 0.4
C 1.5 1.8 0.5
C -0.7 1.7 -0.6
O -2.0 1.1 -0.5
H -0.3 -4.0 0.1
H 0.9 -3.2 1.1
H 1.1 -3.2 -0.6
H -1.6 -1.4 1.2
H -1.4 -1.6 -1.2
H -0.3 1.1 1.4
H 1.4 2.8 0.8
H 2.2 1.3 1.2
H 2.0 1.8 -0.5
H -0.8 2.8 -0.4
H -0.3 1.5 -1.6
H -2.4 1.0 -1.3

19
transition state, 36.4 kcal/mol above the reactant
C 0.0 -2.7 -0.3
Si -0.8 -1.2 0.2
O 0.5 -0.3 0.6
C 0.3 1.1 0.7
C 1.7 1.8 0.6
C -0.6 1.5 -0.4
O -1.6 0.5 -0.3
H -0.7 -3.5 -0.5
H 0.7 -3.1 0.5
H 0.6 -2.6 -1.2
H -1.8 -1.5 1.2
H -1.8 -1.3 -1.3
H -0.1 1.4 1.7
H 1.6 2.9 0.6
H 2.4 1.5 1.4
H 2.1 1.5 -0.4
H -1.1 2.5 -0.2
H -0.1 1.5 -1.4
H -1.8 -0.3 -1.2

19
product, -15.3 kcal/mol relative to the reactant
C 0.0 -2.5 -0.4
Si -0.5 -1.1 0.6
O 0.7 -0.2 1.2
C 0.5 1.2 1.0
C 1.8 1.9 0.8
C -0.4 1.3 -0.3
O -1.3 0.1 -0.2
H -0.9 -3.0 -0.8
H 0.6 -3.2 0.2
H 0.6 -2.2 -1.2
H -1.4 -1.5 1.7
H -2.9 -1.6 -2.7
H -0.1 1.6 1.8
H 1.6 3.0 0.6
H 2.4 1.9 1.7
H 2.3 1.5 -0.1
H -1.1 2.2 -0.3
H 0.2 1.3 -1.2
H -2.6 -1.1 -2.2

Bond lengths, start to saddle to product (Å; atoms in order): Si2–H12 1.48, 1.76, 4.10; O7–H19 0.96, 1.21, 2.67; Si2–O7 2.96, 1.90, 1.65; H12–H19 2.81, 1.02, 0.74